Isomers, calculated energies in kJ/mol (gas phase, no zero-point energy; best shapes found; machine-learned potential)

isomer,energy
C/C(CBr)=C(\C)C(N)=O,0
COC(=N)/C=C(/C)CBr,99 ± 3
COC(N)=C=C(C)CBr,206 ± 3

---

isomer,energy
BNCC,0
CC1[BH2-][NH2+]1,106 ± 1
[BH3-]/[NH+]=C/C,119 ± 1

---

isomer,energy
C/C=C/N=C\C#N,0
CC1C=NC=C=N1,186 ± 2
CC1=N[C]C=NC1,196 ± 2

---

isomer,energy
C#CC(Cl)/C=C(\F)CC,0
C=C1[C@@H](Cl)[C@H]1/C(F)=C\C,25 ± 3
CC/C(F)=C/C1(Cl)C=C1,53 ± 3
CC/C(F)=C/C1C=C1Cl,69 ± 3

---

isomer,energy
C/C(F)=C\CS/C=C\N,0
C=CC(C)(F)/C(N)=C\S,19 ± 3
C=C[C@@](C)(F)[C@H](N)C=S,25 ± 3

---

isomer,energy
CC1(C)C(N)=NNC1[SiH2]O,0
CC1(C)C(=N)NNC1[SiH2]O,23 ± 3
CC(C)C(NN=C=N)[SiH2]O,114 ± 3
CC(C)=C(N)[N-]/[NH+]=C\[SiH2]O,124 ± 3
CC(C)/C(N)=N\N/C=[SiH]/O,182 ± 3
CC1(C)[C@@]2(N)NN[C@@]12[SiH2]O,186 ± 3

---

isomer,energy
C=NC1=NN[C@@H](C)[C@]1(C)N,0
C=N[C-]1[NH+]=N[C@@H](C)[C@]1(C)N,82 ± 3
CN=C=NNC(C)C(C)=N,83 ± 3

---

isomer,energy
Cl[C@@H]1C[C@H]2NCO[C@H]2O1,0
O=C(Cl)CC1COCN1,5 ± 3
Cl[C@H]1CO[C@@H]2OCN[C@@H]21,24 ± 3
C=N[C@@H]1C[C@@H](Cl)O[C@@H]1O,42 ± 3
NCO[C@@H]1C=C[C@@H](Cl)O1,63 ± 3
O[C@@H]1OCN[C@@H]1/C=C/Cl,64 ± 3

---

isomer,energy
C=C1NC=C(C)C1(N)N=N,0
C=C1N=C[C@@]2(C)N(N)[C@@]12N,46 ± 3
CC1=CN2C[C@@H]2[C@]1(N)N=N,64 ± 3

---

isomer,energy
CC1=C(N=O)SCC1=O,0
C=C1/C(=N\O)S[C@@H]2O[C@H]12,56 ± 9
C=C1/C(=[NH+]/[O-])S[C@@H]2O[C@H]12,94 ± 9
C/C(=C/C=O)C(=S)N=O,111 ± 9
CC1=C(N=O)S[C@@H]2O[C@H]12,127 ± 9